Computed reactions, easiest found (gas phase, electronic energies; relative to separate molecules; products in contact; from a machine-learned potential, ±0.9 kcal/mol)

**Cn1nccc1N.OC#CSCO**

| product | barrier (kcal/mol) | reaction energy (kcal/mol) | kind |
|---|---|---|---|
| CN1N=CCC1=[NH2+].[O-]C#CSCO | 4 | -1 | hydrogen transfer between molecules |